Reactions found by calculation (gas phase, electronic energies; ±0.5 kcal/mol)

reactant: O=[C:1]1[C:2](F)=[C:3]1[F:4]
product: O=[C:1]([C:3]#[C:2]F)[F:4]
bonds: broken C1–C2, C3–F4; formed C1–F4
barrier: 42.3 kcal/mol
reaction energy: -15.0 kcal/mol